Loss of chloromethane: 4 computed examples (gas phase, electronic energies; products apart; closed-shell steps only; machine-learned potential)

(barrier, reaction energy; kcal/mol)
CN[C@@H](SC)S[C@@](C)(Cl)OC | CCl.CNC(SC)SC(C)=O | 68.3 ± 0.8 | -5.9 ± 0.8
CCC1=NC(O)(CCl)NC1 | CCC1=NC(=O)NC1.CCl | 69.8 ± 0.7 | -0.7 ± 0.7
OC1=NCCNC1(CCl)CBr | CCl.OC1=NCCN=C1CBr | 107.7 ± 0.8 | +16.6 ± 0.8
OC1=NCCNC1(CCl)CBr | CCl.OC1=C(CBr)NCC=N1 | 72.7 ± 2.1 | +26.8 ± 0.8